Isomers by computed energy, eV (gas phase, electronic energies; best shapes found; ±0.02 eV)

C/[O+]=C/C1CCCC1 < C[OH+]CC1=CCCC1 < COC[C+]1CCCC1
0.00, 0.50, 0.72

C=C1CNC[C@@H](Cl)[C@H]1C < C=C(C)[C@H](C)[C@H](Cl)C=N < C=C1C[NH2+]C[C-](Cl)C1C
0.00, 0.49, 2.99